Calculated reactions, lowest barriers found (electronic energies, gas phase; products apart; ±3 kJ/mol)

O=C(CCCl)CC(O)B(O)O
→ C=C(O)CCCl.O=CB(O)O: Ea = 183 kJ/mol; energy change 127 kJ/mol
→ OB1O[C@@](O)(CCCl)C[C@@H]1O: Ea = 209 kJ/mol; energy change 18 kJ/mol
→ OB(O)[C@@H]1C[C@@](O)(CCCl)O1: Ea = 240 kJ/mol; energy change 62 kJ/mol
→ CCCl.O=C1CC(O)B(O)O1: Ea = 347 kJ/mol; energy change 35 kJ/mol
→ CC(O)B(O)OC(=O)CCCl: Ea = 383 kJ/mol; energy change -8 kJ/mol
→ CCCl.O=C=CC(O)B(O)O: Ea = 411 kJ/mol; energy change 126 kJ/mol
→ CC(=O)CCCl.O=CB(O)O: Ea = 414 kJ/mol; energy change 80 kJ/mol